Computed reactions, easiest found (gas phase, electronic energies; products apart; closed-shell steps only; from a machine-learned potential)

**CC(OC(C)(C)F)=C1CC1**
- C=C(C)F.CC(=O)C1CC1: barrier 2.13 ± 0.03 eV   ΔE = -0.06 ± 0.03 eV
- C=C/C=C(\C)OC(C)(C)F: barrier 3.49 ± 0.03 eV   ΔE = -0.84 ± 0.03 eV

**C=[N+](CS)[B-](F)(F)F**
- FCN(CS)B(F)F: barrier 1.96 ± 0.02 eV   ΔE = 0.72 ± 0.02 eV  ([1,3] shift of a group)
- C[N+]1([B-](F)(F)F)CS1: barrier 2.97 ± 0.09 eV   ΔE = 0.66 ± 0.02 eV
- C=NB(F)F.FCS: barrier 3.16 ± 0.03 eV   ΔE = 2.37 ± 0.02 eV

**C=N[C@@]12CN[C@@H]1C2**
- C/N=C1\CC=NC1: barrier 2.74 ± 0.02 eV   ΔE = -1.78 ± 0.02 eV
- C=C1NC/C1=N/C: barrier 2.83 ± 0.02 eV   ΔE = -0.72 ± 0.02 eV
- C=N[C@]12[CH-][C@H]1[NH2+]C2: barrier 3.01 ± 0.02 eV   ΔE = 2.60 ± 0.02 eV  (hydrogen shift)

**CN(C)N=C=C=C=O**
- C=NC.N#CC=C=O: barrier 1.52 ± 0.02 eV   ΔE = -1.05 ± 0.02 eV

**C1C[C@@H]([C@@H]2CO2)N1**
- O=CCC1CCN1: barrier 2.49 ± 0.09 eV   ΔE = -1.00 ± 0.02 eV
- CC(=O)C1CCN1: barrier 2.68 ± 0.09 eV   ΔE = -1.30 ± 0.02 eV
- OC/C=C1\CCN1: barrier 2.77 ± 0.02 eV   ΔE = -0.68 ± 0.02 eV

**C=C(S)/N=C/OC**
- C=C([S-])/[NH+]=C/OC: barrier 1.47 ± 0.02 eV   ΔE = 0.83 ± 0.02 eV  ([1,3] hydrogen shift)
- COC1CC(S)=N1: barrier 1.49 ± 0.02 eV   ΔE = 0.41 ± 0.02 eV  (ring closure (ring of 4))
- CO/C=N/C(C)=S: barrier 2.26 ± 0.02 eV   ΔE = -0.45 ± 0.02 eV  ([1,3] hydrogen shift)
- COC/N=C1/CS1: barrier 2.40 ± 0.09 eV   ΔE = 0.66 ± 0.02 eV
- C/C(S)=N\C1CO1: barrier 3.15 ± 0.02 eV   ΔE = 0.41 ± 0.02 eV

**C/N=C\CCCN**
- C=CC/C=N\C.N: barrier 3.10 ± 0.02 eV   ΔE = 0.63 ± 0.02 eV  (loss of ammonia)
- C=CN=C.CCN: barrier 3.31 ± 0.02 eV   ΔE = 0.89 ± 0.02 eV

**CC/N=C\C1=CCC[SiH2]1**
- C/C=N\C=C1/CCC[SiH2]1: barrier 1.53 ± 0.03 eV   ΔE = 0.06 ± 0.03 eV  ([1,5] hydrogen shift)
- C=N/C=C1/[SiH2]CCC1C: barrier 2.96 ± 0.03 eV   ΔE = 0.10 ± 0.03 eV  ([1,5] shift of a group)
- C/C=[NH+]/[CH-]C1=CCC[SiH2]1: barrier 3.05 ± 0.03 eV   ΔE = 1.11 ± 0.03 eV  ([1,2] hydrogen shift)
- C\C=C/C([SiH3])=C/N=C/C: barrier 4.12 ± 0.03 eV   ΔE = 0.74 ± 0.03 eV

**CSNN1CCSC1=O**
- C=S.NN1CCSC1=O: barrier 2.65 ± 0.03 eV   ΔE = 0.76 ± 0.03 eV
- CSN1N2CCSC21O: barrier 2.84 ± 0.03 eV   ΔE = 1.66 ± 0.03 eV
- [CH2-][SH+]NN1CCSC1=O: barrier 3.40 ± 0.03 eV   ΔE = 2.10 ± 0.03 eV  ([1,2] hydrogen shift)
- C=CN(NSC)C(=O)S: barrier 4.07 ± 0.03 eV   ΔE = 0.71 ± 0.03 eV

**CS[C@@H]1[C@@H](C)B[C@@H]1O**
- CSBC(C)/C=C/O: barrier 0.82 ± 0.03 eV   ΔE = -1.44 ± 0.02 eV
- B[C@H](O)[C@@H](C=C)SC: barrier 0.87 ± 0.02 eV   ΔE = 0.29 ± 0.02 eV
- C[SH+]C1[BH-](C=O)C1C: barrier 1.46 ± 0.02 eV   ΔE = 0.79 ± 0.02 eV

**O=C1NP2OCC12**
- C=CC(=O)NP=O: barrier 1.42 ± 0.02 eV   ΔE = -0.59 ± 0.02 eV
- N=POCC=C=O: barrier 1.97 ± 0.02 eV   ΔE = 0.73 ± 0.02 eV
- OC12N=P13OCC23: barrier 2.52 ± 0.02 eV   ΔE = 0.76 ± 0.02 eV
- [O-][C@@]12[N+]#P1[C@@H]2CO: barrier 2.61 ± 0.02 eV   ΔE = 1.41 ± 0.02 eV
- C=O.[O-]C12C=P1=[NH+]2: barrier 2.71 ± 0.02 eV   ΔE = 2.11 ± 0.02 eV  (loss of formaldehyde)
- O=C=NP1CCO1: barrier 4.56 ± 0.02 eV   ΔE = -0.24 ± 0.02 eV

**C/C(C=S)=C(/S)C(C)(C)C**
- CC1=CSC1(S)C(C)(C)C: barrier 1.36 ± 0.09 eV   ΔE = -0.12 ± 0.03 eV  (ring closure (ring of 4))
- CC1=C(C(C)(C)C)SC1S: barrier 1.47 ± 0.03 eV   ΔE = -0.21 ± 0.03 eV
- C/C(=C\S)C(=S)C(C)(C)C: barrier 1.78 ± 0.03 eV   ΔE = -0.10 ± 0.03 eV  ([1,5] hydrogen shift)
- C.C/C(C=S)=C1/SC1(C)C: barrier 3.17 ± 0.03 eV   ΔE = 0.59 ± 0.03 eV  (loss of methane)